Calculated reactions (gas phase, electronic energies; ±0.6 kcal/mol)

Reactant: C=C1OC(C(C)=N)=C1CN
Product: C=C=C(CN)C(=O)C(C)=N
Barrier: 28 kcal/mol

Reactant: C=C1OC(C(C)=N)=C1CN
Product: C=C1OC2(C(C)=N)[NH2+]C[C-]12
Barrier: 57 kcal/mol

Reactant: C=C1OC(C(C)=N)=C1CN
Product: C=N.CC(=N)C#CC(C)=O
Barrier: 101 kcal/mol

---

Reactant: C=CC(S)/C(NN=C)=C(/C)O
Product: C=NN[C@@]1(C(C)=O)[C@H](C)[C@@H]1S
Barrier: 33 kcal/mol

---

Reactant: C=CC(=C=NO)OOCF
Product: C=CC(=O)/C=N\O.O=CF
Barrier: 7 kcal/mol

---

Reactant: COC(N)CCO
Product: CO.N=CCCO
Barrier: 55 kcal/mol

Reactant: COC(N)CCO
Product: CO.N/C=C/CO
Barrier: 63 kcal/mol

Reactant: COC(N)CCO
Product: C=CC(N)OC.O
Barrier: 72 kcal/mol

Reactant: COC(N)CCO
Product: C=O.COC(C)N
Barrier: 97 kcal/mol

Reactant: COC(N)CCO
Product: CO[C@@H](N)[C@@H](C)O
Barrier: 105 kcal/mol